[1,3] hydrogen shift, calculated reaction energy (gas phase, no zero-point energy; closed-shell steps only)

reaction energy in kcal/mol
C=C(O)C(Br)CCC | CCCC(Br)C(C)=O | -10 ± 1
CS(=O)(=O)CC(Br)S(C)(=O)=O | CS(=O)(=O)CC(Br)=S(C)(=O)O | 40 ± 1
O=[N+]([O-])C(Br)CCCO | [O-]/[N+](O)=C(\Br)CCCO | 13 ± 1
CC(=O)CC(Br)CC(N)=O | CC(=O)CC(Br)/C=C(/N)O | 23 ± 1
C=C(C)C(=C=N)CNC | C=C(C)/C(C=N)=C/NC | -19 ± 1
CC(=O)N(S)CF | C=C(O)N(S)CF | 22 ± 1
O=CCC(Br)B(O)O | O/C=C\C(Br)B(O)O | 5 ± 1
C=C/C(=N\C(C)=O)NCO | C=C/C(=N\C(=C)O)NCO | 18 ± 1
C=C(Br)C(=C)PC | C=C(Br)/C(C)=P/C | -2 ± 1
CC(=O)CC(Br)CCCl | C/C(O)=C\C(Br)CCCl | 10 ± 1
COC(=O)C(Br)CN | CO/C(O)=C(\Br)CN | 23 ± 1
CC(C)(C)CC(Br)S(C)(=O)=O | C=S(=O)(O)C(Br)CC(C)(C)C | 46 ± 1
CC(=O)N(C)OC#N | C=C(O)N(C)OC#N | 22 ± 1
NCC(Br)OC(F)(F)F | [NH3+]C[C-](Br)OC(F)(F)F | 57 ± 1
C/C=N/C(C)C=C=NC | C=CNC(C)C=C=NC | 5 ± 1
CC(=O)C(C)Br | C=C(O)C(C)Br | 11 ± 1
CP1C(Cl)=C(N)CCC1F | CP1C(Cl)=C([NH3+])[CH-]CC1F | 57 ± 1
CCC(CC)=C(O)P | CCC(CC)C(=O)P | -9 ± 1
O=[N+]([O-])CC(Cl)Br | [O-]/[N+](O)=C\C(Cl)Br | 12 ± 1
NCC(N)Br | N[C-](Br)C[NH3+] | 65 ± 1
C/C=C(\N=O)[SiH2]C | C/C=C(\[NH+]=O)[SiH-]C | 27 ± 2
COCC(Br)COC(C)=O | C=C(O)OCC(Br)COC | 27 ± 1
C=C1CC=C(F)/C(=C\N)C1C | C=C1CC=C(F)[C@H](C=N)[C@H]1C | 4 ± 1
CS(=O)C(Br)CC(F)(F)F | C[S+](O)[C-](Br)CC(F)(F)F | 25 ± 1
CC1=CNC(=O)C1=C=O | CC1=CN=C(O)C1=C=O | 11 ± 1